Calculated relative energies of isomers, kcal/mol (gas phase, electronic energies; best shapes found; ±0.6 kcal/mol)

isomer,energy
C=C1OCC(O)C1=O,0
C=C1OCC(O)=C1O,5
C=C(OC)C(=O)C=O,15
C[C@]12OC[C@H](O1)C2=O,19
C=C1OC[C@H]2O[C@@]12O,20
O=C1[C@H]2C[C@]1(O)CO2,20
CC(=C=O)OCC=O,27
OC1COC2=C1OC2,59
C=C1[OH+]CC(O)=C1[O-],68

isomer,energy
CC(=N)[C@](C)(O)[C@H]1S[C@@H]1C,0
CC(=N)C(C)(O)/C=C(/C)S,7
CC(=N)[C@]1(C)O[C@@H]1[C@@H](C)S,15

isomer,energy
C=C1CC=C(N)CC1=C,0
N=C1CCC2=C(CC2)C1,6
NC1=CCC2=C(CC2)C1,7
N[C@]12C=C[C@@H]3CC[C@@]31C2,22
N=C1C[C@H]2CC[C@@]23C[C@@H]13,33
N[C@]12CCC3=CC[C@@]31C2,36
N[C@H]1CC2=CC[C@@]23C[C@@H]13,37

isomer,energy
CC1CCN(C)CS1,0
C=CN(C)CSCC,16
CCC/C=[N+](/C)C[S-],33
CCC/C=[N+](\C)C[S-],33
C=C[N+](C)(CC)C[S-],45

isomer,energy
NC#C[C@@]1(F)CCO[C@H]1NN,0
C=C[C@](F)(C#CN)[C@@H](O)NN,10
C[C@H]1C(=C=N)[C@]1(F)[C@@H](O)NN,12
C[C@@H]1C(=C=N)[C@]1(F)[C@@H](O)NN,13

isomer,energy
C=C(C)C1C(=O)NC(=O)/C1=C\CC,0
C=C(C)[C@H]1C(=O)NC(=O)[C@H]1C1CC1,12
C=C(C)[C@H]1C(=O)N=C(O)[C@H]1C1CC1,28

isomer,energy
CP(C)(=O)[C@H]1C(=O)NC(=O)[C@H]1N=O,0
CP(C)[C@H]1C(=O)NC(=O)[C@H]1[N+](=O)[O-],38
CP(C)C1C(=O)NC(=O)/C1=[N+](/[O-])O,41
CP(C)C1C=[N+]([O-])OC(=O)NC1=O,59

isomer,energy
C[C@H]1CS[C@@H](C)[C@@]1(F)CO,0
C=C(C)[C@](F)(CO)[C@H](C)S,18
C[C@H](S)[C@@]1(F)COC1(C)C,25
C[C@H](S)[C@@]1(F)[C@H](O)C1(C)C,28

isomer,energy
C/C(=C\C(=O)S)N(C)C,0
C/C(=C\C(O)=S)N(C)C,3
CN(C)[C@]1(C)S[C@H]1C=O,15
CC(CC(=O)[S-])=[N+](C)C,16
C=C(/C=C(\O)S)N(C)C,18
CN(C)C1C=C(S)OC1,20
CC(=C=C(O)S)N(C)C,37

isomer,energy
CO[Si@H]1CC=CO[C@@]1(C)Cl,0
CO[C@H]1C=CO[C@@H](C)[Si@H]1Cl,12
CO[C@H]1C=CO[C@@](C)(Cl)[SiH2]1,47
CO[C@H]1C=C[OH+][C@@](C)(Cl)[SiH-]1,114